Computed reactions, easiest found (electronic energies, gas phase; reactants and products apart; from a machine-learned potential)

Start: C#COC(C)CCC=C
- C=C=O.C=CCCC=C: Ea = 32.6 ± 0.4 kcal/mol, energy change -13.0 ± 0.4 kcal/mol  (loss of ketene)
- C=C=O.C=CC/C=C\C: Ea = 33.3 ± 0.4 kcal/mol, energy change -14.0 ± 0.4 kcal/mol  (loss of ketene)
- C#CO.C=CCCC=C: Ea = 58.8 ± 0.4 kcal/mol, energy change 20.6 ± 0.4 kcal/mol
- C=CCCC(C)C=C=O: Ea = 60.1 ± 0.4 kcal/mol, energy change -36.8 ± 0.4 kcal/mol  ([1,3] shift of a group)
- C#COC(=C)C.C=CC: Ea = 61.7 ± 0.4 kcal/mol, energy change 21.5 ± 0.4 kcal/mol  (loss of propene)

Start: C1O[C@@H]2O[C@@H]2S1.C=C(Cl)C(C)O
- CC(=O)[C@@H](Cl)C[C@@H]1SCO[C@@H]1O: Ea = 30.7 ± 0.8 kcal/mol, energy change -51.9 ± 0.8 kcal/mol
- C=C(O[C@H]1OCS[C@H]1Cl)[C@H](C)O: Ea = 49.3 ± 0.9 kcal/mol, energy change -23.5 ± 0.8 kcal/mol